Calculated reactions, lowest barriers found (gas phase, electronic energies; relative to separate molecules; products apart, ions in contact; closed-shell steps only; machine-learned potential)

# C=C1CCC=N/C1=C/O

| product | reaction energy (kcal/mol) | barrier (kcal/mol) | kind |
|---|---|---|---|
| CC1=C(C=O)N=CCC1 | -8 ± 1 | 80 ± 2 | [1,5] hydrogen shift |

---

# C=C=CC(C)=S.CC1NN=C1P

| product | reaction energy (kcal/mol) | barrier (kcal/mol) | kind |
|---|---|---|---|
| C=C/C=C(\C)[S-].CC1[NH+]=NC1=P | +11 ± 2 | 25 ± 2 | hydrogen transfer between molecules |

---

# B/C=C/NC.C[SiH2]C(O)=S

| product | reaction energy (kcal/mol) | barrier (kcal/mol) | kind |
|---|---|---|---|
| CN/C=C/BC(O)(S)[SiH2]C | -18 ± 1 | 22 ± 1 | addition |
| C[SiH2]C(=S)C1[BH2-][NH+](C)C1O | -18 ± 1 | 37 ± 1 |  |

---

# CCS[C@H](/C=N/C)O[C@@H](C)F

| product | reaction energy (kcal/mol) | barrier (kcal/mol) | kind |
|---|---|---|---|
| CC=S.CN/C=C/OC(C)F | +27 ± 1 | 44 ± 1 |  |
| C=COC(/C=N/C)SCC.F | +23 ± 1 | 55 ± 1 | loss of hydrogen fluoride |
| CCS/C(=C\NC)OC(C)F | +2 ± 1 | 64 ± 1 | [1,3] hydrogen shift |
| C=CF.CCSC(O)/C=N/C | +24 ± 1 | 77 ± 1 |  |
| CCS[C@H]1O[C@H](F)C[C@H]1NC | -10 ± 1 | 92 ± 1 |  |
| C=N/C=C/SCC.CC(O)F | +14 ± 1 | 95 ± 1 |  |

---

# FC/C(=N/S)C1=CC1

| product | reaction energy (kcal/mol) | barrier (kcal/mol) | kind |
|---|---|---|---|
| FCC(N=S)=C1CC1 | +1 ± 2 | 26 ± 1 | [1,5] hydrogen shift |
| FC/C(=[NH+]/[S-])C1=CC1 | +3 ± 1 | 49 ± 1 | [1,2] hydrogen shift |
| FCC(NS)=C1C=C1 | +16 ± 1 | 78 ± 1 | [1,5] hydrogen shift |

---

# C[SiH2]/C(C)=C\CN=S

| product | reaction energy (kcal/mol) | barrier (kcal/mol) | kind |
|---|---|---|---|
| C=C([SiH2]C)C1CN1S | +2 ± 2 | 39 ± 2 |  |
| C[C@H]1[C@@H]2CN2S[Si@H]1C | -39 ± 2 | 41 ± 2 |  |
| C[SiH2]/C(C)=C\C=[NH+]/[S-] | -19 ± 2 | 42 ± 2 | [1,2] hydrogen shift |
| C[SiH2]/C(C)=C\C=N\S | -22 ± 2 | 48 ± 2 | [1,3] hydrogen shift |

---

# NC(N)CCCP

| product | reaction energy (kcal/mol) | barrier (kcal/mol) | kind |
|---|---|---|---|
| N.N=CCCCP | +12 ± 1 | 57 ± 1 | loss of ammonia |
| CCCC(N)NP | -4 ± 1 | 70 ± 1 |  |
| N.N/C=C/CCP | +14 ± 1 | 74 ± 1 | loss of ammonia |
| C=P.CCC(N)N | +23 ± 1 | 88 ± 2 |  |

---

# CC#CCOC(C)NO

| product | reaction energy (kcal/mol) | barrier (kcal/mol) | kind |
|---|---|---|---|
| C=C=CC.CC(=O)NO | -10 ± 1 | 44 ± 1 |  |
| CC#CCOC(C)=N.O | -37 ± 1 | 70 ± 1 | loss of water |
| C=C=C=C.CC(O)NO | +21 ± 1 | 73 ± 1 |  |
| CC1=CCOC(C)NO1 | -25 ± 1 | 79 ± 1 |  |